Easiest computed reactions found for CC=C=O, by partner (gas phase, no zero-point energy; relative to separate molecules)

- 2-methoxybutadiene → C=C(OC)[C@@H]1CC(=O)[C@H]1C (barrier 1.00 ± 0.02 eV, reaction energy -1.19 ± 0.02 eV)
- phosphaethene → CC1PCC1=O (barrier 0.60 ± 0.02 eV, reaction energy -1.72 ± 0.02 eV)
- hydrogen peroxide → C/C=C(/O)OO (barrier 1.48 ± 0.01 eV, reaction energy -0.63 ± 0.01 eV)
- cyclopentadiene → C[C@@H]1C(=O)[C@H]2CC=C[C@@H]12 (barrier 0.71 ± 0.02 eV, reaction energy -1.11 ± 0.02 eV)
- diazomethane → C/C=C(\[O-])C[N+]#N (barrier 0.42 ± 0.02 eV, reaction energy +0.38 ± 0.02 eV)